Calculated reactions (gas phase, no zero-point energy; ±0.5 kcal/mol)

reactant: C[C@H](O)[C@:1]1(N)N[O:2]1
product: CC(O)/[C:1](N)=[NH+]/[O-:2]
bonds: broken C1-O2
reaction energy: -6.7 kcal/mol
barrier: 39.7 kcal/mol